Ring opening, calculated reaction energy and barrier (gas phase, electronic energies; closed-shell steps only; machine-learned potential, ±0.6 kcal/mol)

reaction energy, barrier in kcal/mol
- C=C1OC(NCP)P1C → C=C([O-])P(C)/C=[NH+]/CP: 14.9, 25.5
- COC1=C(P)CC1 → C=C(P)C(=C)OC: -4.6, 38.4
- CNN1C[C@@]1(O)[C@H](O)C=N → [CH2-]/[N+](NC)=C(/O)C(O)C=N: 28.0, 40.6
- C/C=C(\C)C1=NNC1 → C=C(N=N)/C(C)=C/C: -1.2, 33.1